Lowest calculated barriers found (electronic energies, gas phase; products apart)

From CCN(C)C[SiH2]C

| product | barrier (kcal/mol) | reaction energy (kcal/mol) | kind |
|---|---|---|---|
| CC[NH+](C)C[SiH-]C | 53 ± 1 | 47 ± 1 | [1,3] hydrogen shift |
| C=C.CNC[SiH2]C | 68 ± 1 | 22 ± 1 | loss of ethylene |
| CC[NH+](C)[CH-][SiH2]C | 71 ± 1 | 46 ± 1 | [1,2] hydrogen shift |
| CCN(C)[SiH](C)C | 73 ± 1 | -30 ± 1 |  |
| C=NCC.C[SiH2]C | 91 ± 2 | 8 ± 1 |  |

* * *

From C=C(S[C@H](C)OC)[C@@H](N)CC

| product | barrier (kcal/mol) | reaction energy (kcal/mol) | kind |
|---|---|---|---|
| C=COC.CCC(N)C(C)=S | 44 ± 1 | 17 ± 1 |  |
| CC[C@H](N)C(=S)C[C@H](C)OC | 57 ± 1 | -6 ± 1 | [1,3] shift of a group |
| CC=O.CCC(=S)C(N)CC | 77 ± 1 | -2 ± 1 | loss of acetaldehyde |
| C=C=C(N)CC.COC(C)S | 92 ± 1 | 32 ± 1 |  |
| CC[C@H](N)[C@]1(C)CO[C@@H](C)S1 | 93 ± 1 | -21 ± 1 |  |
| C=C(C=N)SC(C)OC.CC | 105 ± 1 | 17 ± 1 | loss of ethane |

* * *

From C=C1N[C@H]1[C@H](Cl)C#N

| product | barrier (kcal/mol) | reaction energy (kcal/mol) | kind |
|---|---|---|---|
| C=[C-]/[NH+]=C/C(Cl)C#N | 48 ± 1 | 29 ± 1 | ring opening |
| CC(=N)/C=C(/Cl)C#N | 70 ± 1 | -30 ± 1 |  |
| N#C[C@@H](Cl)[C@H]1[C@@H]2CN12 | 70 ± 1 | 8 ± 1 |  |

* * *

From C=CC(N)(CS)N=C

| product | barrier (kcal/mol) | reaction energy (kcal/mol) | kind |
|---|---|---|---|
| C=CC1(N)CSCN1 | 37 ± 1 | -15 ± 1 |  |
| C#N.C/C=C(\N)CS | 39 ± 1 | -3 ± 1 | loss of hydrogen cyanide |
| C=C/C(N)=N/C.C=S | 40 ± 1 | 15 ± 1 |  |
| C=CC(=N)CS.C=N | 59 ± 2 | 16 ± 1 |  |
| C#C.C/N=C(/N)CS | 65 ± 1 | 30 ± 1 | loss of acetylene |